Isomers, calculated energies in kJ/mol (gas phase, electronic energies; best shapes found; machine-learned potential, ±3 kJ/mol)

isomer,energy
CC1(C)[C@H]2C(=O)SC[C@H]21,0
CC1(C)C(=O)[C@H]2SC[C@H]21,87
C=C(C)[C@@H]1CS[C@@H]1C=O,101
CC1(C)[C@@H]2CS[C@@]21C=O,130

isomer,energy
N[C@H]1CCO[C@@](Cl)(CS)[C@@H]1F,0
N[C@H]1CCO[C@](S)(CCl)[C@@H]1F,40
C=C[C@H](N)[C@@H](F)[C@](O)(Cl)CS,60
N[C@@H](CCO)[C@@H](F)/C(Cl)=C\S,87